Calculated barriers (electronic energies, gas phase; closed-shell steps only)

Reactions of C=NC1(C)C=NCCC1
- C#N.CC1=CNCCC1: barrier 48 ± 1 kcal/mol  (loss of hydrogen cyanide)
- C=CC/N=C\C(C)=N/C: barrier 57 ± 1 kcal/mol
- C=C.C=N/C=C(/C)N=C: barrier 66 ± 1 kcal/mol  (retro-[4+2] cycloaddition)
- C=C1C=NCCC1.C=N: barrier 67 ± 1 kcal/mol
Reactions of CO/C(CBr)=N\Cc1ccc(F)cc1
- Br.C=C(/N=C/c1ccc(F)cc1)OC: barrier 57 ± 1 kcal/mol  (loss of hydrogen bromide)
- C.O=C(CBr)/N=C/c1ccc(F)cc1: barrier 66 ± 1 kcal/mol  (loss of methane)
Reactions of CC(C)[C@H]1C[C@@H](CS)C1=O
- C=S.CC(C)C1CC=C1O: barrier 49 ± 1 kcal/mol
- C=CC(C)C.O=C=CCS: barrier 53 ± 1 kcal/mol  (retro-[2+2] cycloaddition)
- C=CCS.CC(C)C=C=O: barrier 53 ± 1 kcal/mol  (retro-[2+2] cycloaddition)
- C=C1CC(C(C)C)C1=O.S: barrier 70 ± 1 kcal/mol  (loss of hydrogen sulfide)
- CC(C)=CCC(C=O)CS: barrier 71 ± 1 kcal/mol
- CC(C)[C@H]1C[C@@H](S)CC1=O: barrier 71 ± 2 kcal/mol
- CC(C)[C@@]1(C=O)C[C@H]1CS: barrier 73 ± 1 kcal/mol
Reactions of CO/C(CC1CC1)=N\CS(C)(=O)=O
- C=S(=O)(O)C/N=C(/CC1CC1)OC: barrier 64 ± 1 kcal/mol  ([1,3] hydrogen shift)
- C=C(C)C/C(=N/CS(C)(=O)=O)OC: barrier 72 ± 2 kcal/mol
- C=CCC/C(=N/CS(C)(=O)=O)OC: barrier 72 ± 2 kcal/mol
- CO.CS(=O)(=O)CN=C=CC1CC1: barrier 79 ± 1 kcal/mol  (loss of methanol)
- CO/C(CC1CC1)=[NH+]\C=S(C)(=O)[O-]: barrier 80 ± 1 kcal/mol  ([1,2] hydrogen shift)
- C=O.CS(=O)(=O)C/N=C/CC1CC1: barrier 82 ± 1 kcal/mol  (loss of formaldehyde)
Reactions of C/N=C(/O)C(C)CS
- CNC(=O)C(C)CS: barrier 35 ± 1 kcal/mol  ([1,3] hydrogen shift)
Reactions of C=C1C=CSC(C)(C)O1
- C=C(C)S/C=C\C(C)=O: barrier 52 ± 1 kcal/mol
- C=C=CC=S.CC(C)=O: barrier 52 ± 1 kcal/mol  (retro-[4+2] cycloaddition)
- C=C(C)OC(=C)CC=S: barrier 62 ± 1 kcal/mol
- C=C(O)/C=C\SC(=C)C: barrier 68 ± 1 kcal/mol
- C=C1O[C@]2(C)C[C@H]1CS2: barrier 73 ± 2 kcal/mol
- CC1(C)OC2=CC(C2)S1: barrier 84 ± 1 kcal/mol  (ring closure (ring of 4))
Reactions of CC[C@]1(C)OCC(=O)[C@]1(F)Cl
- C=C(CC)C(F)(Cl)C(=O)CO: barrier 67 ± 1 kcal/mol
- C/C=C(/C)C(F)(Cl)C(=O)CO: barrier 68 ± 1 kcal/mol
- C=C(CC)OC/C(O)=C(/F)Cl: barrier 69 ± 1 kcal/mol
- C/C=C(/C)OC/C(O)=C(\F)Cl: barrier 70 ± 1 kcal/mol
- CC[C@]1(C)OC=C(O)[C@]1(F)Cl: barrier 81 ± 1 kcal/mol  ([1,3] hydrogen shift)
- CC[C@@H](C)[C@@](F)(Cl)C(=O)C=O: barrier 84 ± 2 kcal/mol
Reactions of CCC(C=O)(CO)SC
- C=S.CC/C(=C/O)CO: barrier 48 ± 1 kcal/mol
- CC[C@]1(SC)CO[C@H]1O: barrier 56 ± 1 kcal/mol
- C=C.CS/C(=C\O)CO: barrier 66 ± 1 kcal/mol  (loss of ethylene)
- C=O.CC/C(=C\O)SC: barrier 76 ± 1 kcal/mol  (loss of formaldehyde)
- C/C=C(\CO)SC.C=O: barrier 80 ± 1 kcal/mol  (loss of formaldehyde)
Reactions of C#CCC/N=C(/CSC)OC
- C#CCCNC(=C)OC.C=S: barrier 42 ± 1 kcal/mol
- C=C=CC(CSC)(N=C)OC: barrier 43 ± 1 kcal/mol  ([3,3] sigmatropic shift)
- C.C#CC/C=N/C(=O)CSC: barrier 70 ± 1 kcal/mol  (loss of methane)
- COC1=CC(CSC)=NCC1: barrier 83 ± 1 kcal/mol
- C#CCC/N=C/CSC.C=O: barrier 84 ± 1 kcal/mol  (loss of formaldehyde)
Reactions of C1=C2CCCC1NC2
- C=C.C=C1C=CNC1: barrier 29 ± 1 kcal/mol  (retro-[4+2] cycloaddition)
- C1C[C@]23CN[C@@]2(C1)C3: barrier 54 ± 1 kcal/mol
- C1C[C@H]2C[C@]3(C1)CN23: barrier 61 ± 2 kcal/mol
- C1=C2CC[CH-]C1[NH2+]C2: barrier 64 ± 1 kcal/mol  (hydrogen shift)
Reactions of C=C(C)C#CC(=C)C(F)=S
- CC1=C=C=C(C(F)=S)CC1: barrier 75 ± 2 kcal/mol  (ring closure (ring of 6))
Reactions of C[C@H]1CC=C[C@H]1N(O)CS
- CC1CC=CC1[NH+](O)C[S-]: barrier 31 ± 1 kcal/mol  ([1,3] hydrogen shift)
- CC1CCC2C1[N+]2([O-])CS: barrier 37 ± 1 kcal/mol
- C[C@H]1CC[C@H]2SCN(O)[C@@H]12: barrier 58 ± 1 kcal/mol
- C[C@H]1CC=C[C@H]1/N=C\S.O: barrier 61 ± 1 kcal/mol  (loss of water)
- C[C@H]1CC[C@H]2ON(CS)[C@@H]12: barrier 65 ± 1 kcal/mol